Calculated reactions, lowest barriers found (gas phase, electronic energies; reactants and products apart; closed-shell steps only)

{
  "reactant": "C=CCOPO.CSSC(C)=S",
  "reactions_kcal_mol": [
    {
      "product": "C=C(SSC)SC(C)COPO",
      "reaction_energy": -16.4,
      "barrier": 28.1,
      "error": 0.8,
      "type": "addition"
    }
  ]
}

{
  "reactant": "O=C=C1C=C=CSC1",
  "reactions_kcal_mol": [
    {
      "product": "C#CC=C=C=O.C=S",
      "reaction_energy": 42.1,
      "barrier": 49.7,
      "error": 0.6,
      "type": "retro-[4+2] cycloaddition"
    },
    {
      "product": "C#CC=S.C=C=C=O",
      "reaction_energy": 41.9,
      "barrier": 52.4,
      "error": 0.6,
      "type": "retro-[4+2] cycloaddition"
    },
    {
      "product": "C=C=CC(=C=O)C=S",
      "reaction_energy": -9.4,
      "barrier": 52.5,
      "error": 0.6
    },
    {
      "product": "C#CCC(=C=O)C=S",
      "reaction_energy": -9.0,
      "barrier": 56.1,
      "error": 0.6
    }
  ]
}

{
  "reactant": "C=C1C2=C(C)SN12.CCC#CN1NO1",
  "reactions_kcal_mol": [
    {
      "product": "C=C1N=S=C(C)C12C(CC)=C2N1NO1",
      "reaction_energy": -78.1,
      "barrier": 0.8,
      "error": 2.3
    }
  ]
}

{
  "reactant": "C=CC1=C(Cl)C(O)CSC1",
  "reactions_kcal_mol": [
    {
      "product": "O[C@H]1CSCC2=CC[C@@]21Cl",
      "reaction_energy": 5.8,
      "barrier": 55.4,
      "error": 0.7,
      "type": "ring closure (ring of 4)"
    },
    {
      "product": "C/C=C1/CSCC(O)=C1Cl",
      "reaction_energy": -3.8,
      "barrier": 67.0,
      "error": 0.7,
      "type": "[1,5] hydrogen shift"
    },
    {
      "product": "C=CC(=C)/C(Cl)=C(/O)CS",
      "reaction_energy": 13.9,
      "barrier": 76.9,
      "error": 2.1
    },
    {
      "product": "C=C[C@H]1CSC[C@@H]2O[C@]12Cl",
      "reaction_energy": 17.0,
      "barrier": 78.0,
      "error": 0.7
    },
    {
      "product": "C=CC(=C)[C@H](Cl)[C@@H](O)C=S",
      "reaction_energy": 20.8,
      "barrier": 80.8,
      "error": 0.7
    },
    {
      "product": "C/C=C1\\CSCC(O)=C1Cl",
      "reaction_energy": -6.4,
      "barrier": 86.7,
      "error": 0.7,
      "type": "[1,5] hydrogen shift"
    },
    {
      "product": "C=C/C(=C\\Cl)CSCC=O",
      "reaction_energy": 15.3,
      "barrier": 91.9,
      "error": 0.7
    },
    {
      "product": "C=C=C1CSCC=C1Cl.O",
      "reaction_energy": 26.0,
      "barrier": 94.6,
      "error": 0.7,
      "type": "loss of water"
    },
    {
      "product": "C=C/C(CSC)=C(\\Cl)C=O",
      "reaction_energy": 13.2,
      "barrier": 97.5,
      "error": 0.7
    }
  ]
}